Isomers, calculated energies in kcal/mol (gas phase, no zero-point energy; best shapes found; from a machine-learned potential)

| isomer | energy |
|---|---|
| C/C(=C\C=S)C(C)(C)Cl | 0.0 |
| C=C(CC=S)C(C)(C)Cl | 6.5 ± 0.6 |
| CC(C)(Cl)C1(C)CC1=S | 17.2 ± 0.6 |

---

| isomer | energy |
|---|---|
| C[N+]#C[BH-]1COCO1 | 0.0 |
| C[N+]#C[BH2-]COC=O | 3.3 ± 0.6 |
| C/N=C1/BCOCO1 | 15.5 ± 0.6 |
| CNC1=BCOCO1 | 67.3 ± 2.1 |

---

| isomer | energy |
|---|---|
| Pc1ccc(S)[nH]1 | 0.0 |
| PC1=CCC(S)=N1 | 13.4 ± 0.5 |
| PC1=NC(S)C=C1 | 17.9 ± 0.5 |
| PC1=C[C@H]2S[C@H]2N1 | 19.6 ± 0.5 |
| PC1=CC(S)C=N1 | 20.2 ± 0.5 |

---

| isomer | energy |
|---|---|
| CBOC(N)=C1CC1 | 0.0 |
| C[BH2-]OC(=[NH2+])C1=CC1 | 36.0 ± 0.6 |
| C[BH2-][OH+]C(=N)C1=CC1 | 61.6 ± 0.6 |

---

| isomer | energy |
|---|---|
| C=C(C)/N=C(\C)F | 0.0 |
| CC1=NC(C)(F)C1 | 4.8 ± 0.5 |
| C=C1CC(C)(F)N1 | 8.2 ± 0.5 |

---

| isomer | energy |
|---|---|
| CN(CBr)C(=O)O | 0.0 |
| CO/C(O)=N/CBr | 24.5 ± 0.5 |
| C/N=C(\O)OCBr | 27.3 ± 0.5 |
| OC1(O)CN1CBr | 46.0 ± 0.5 |
| CN1C(Br)C1(O)O | 46.9 ± 0.5 |

---

| isomer | energy |
|---|---|
| CCC1=C(Cl)NCNCC1 | 0.0 |
| C=N[C@]1(Cl)[C@H](CC)C[C@@H]1N | 9.4 ± 0.7 |
| C=N/C(Cl)=C(/CC)CCN | 10.6 ± 0.7 |
| C/N=C(\Cl)C1(CCN)CC1 | 13.3 ± 0.7 |
| CCC1(CCN)CN=C1Cl | 13.9 ± 0.7 |
| C=N[C@H](Cl)[C@]1(CC)CCN1 | 20.9 ± 0.7 |

---

| isomer | energy |
|---|---|
| CC1CC(=O)CCN1Br | 0.0 |
| CC1C=C(O)CCN1Br | 9.4 ± 0.6 |
| CC1CC(O)=CCN1Br | 10.0 ± 0.6 |
| C=CN(Br)CCC(=C)O | 31.8 ± 0.6 |

---

| isomer | energy |
|---|---|
| C=C(C)C1=C(CC)OCC1=O | 0.0 |
| C/C=C1/OCC(=O)C1=C(C)C | 11.0 ± 0.4 |
| CC(C)=C1C(=O)COC12CC2 | 23.4 ± 0.4 |

---

| isomer | energy |
|---|---|
| CC(S)C=C=S | 0.0 |
| CC1S/C1=C/S | 2.6 ± 0.4 |
| CC=C=C(S)S | 11.6 ± 0.4 |
| CC(S)C#CS | 14.1 ± 0.4 |
| C[C@H]1S[C@@H]1[C]S | 36.1 ± 0.4 |
| C/C=C(\S)[C]S | 36.8 ± 0.5 |
| C[C@H]1S[C@H]1[C]S | 37.5 ± 0.4 |